Isomers by computed energy, kcal/mol (electronic energies, gas phase; best shapes found; from a machine-learned potential)

CN(C)CC#N < C/N=C/C=N/C < CN(C)C1C=N1 < CN(C)[C]C=N
0.0, 9.6 ± 0.4, 40.6 ± 0.4, 45.1 ± 0.4

---

CC(=N)C1C=NNS1 < C[C@]1(N)S[C@H]1C=[N+]=[N-] < CC1=N[C@H](N=N)[C@@H]1S < C[C@@]12NC=[N+]([NH-])[C@@H]1S2 < C[C@@H]1N[C@H](N=N)C1=S < CC1=C(S)C(N=N)N1 < C[C@@]12N[C@H](N=N)[C@@H]1S2
0.0, 7.1 ± 0.6, 19.4 ± 0.6, 23.0 ± 0.6, 24.0 ± 0.6, 24.1 ± 0.6, 25.8 ± 0.6

---

C[C@H](C[C@@](C)(O)S)C(=O)O < C[C@@H]1C[C@@](C)(O)SC1(O)O < C[C@@H]1C[C@@H](O)CSC1(O)O < CC(=O)CC(C)C(O)(O)S < C=C(O)CC(C)C(O)(O)S
0.0, 6.6 ± 0.7, 7.5 ± 0.7, 12.2 ± 0.7, 24.8 ± 0.7

---

COC1(N)COS1=O < COC(N)(C[O-])[S+]=O < COC1(N)COOS1
0.0, 49.8 ± 2.1, 51.0 ± 0.6